Calculated reactions (gas phase, electronic energies; relative to separate molecules; from a machine-learned potential)

reaction, barrier (kcal/mol)
BrC#CC1CS1>>BrC1=C=CCS1,50.9 ± 0.5
BrC#CC1CS1>>Br[C]C1=CCS1,54.0 ± 2.0
BrC#CC1CS1>>C=C(S)C#CBr,61.3 ± 2.0
C#CCC(C)OS(C)(=O)=O.CN>>C#CCC(C)OS(C)(=O)(O)NC,53.2 ± 0.9